Calculated reactions, lowest barriers found (gas phase, no zero-point energy; products apart; closed-shell steps only; from a machine-learned potential)

CC(O)C1=C(N)OCO1
→ C/C=C1/OCOC1=N.O: ΔE = -2.5 ± 0.6 kcal/mol   barrier 40.8 ± 0.6 kcal/mol  (loss of water)
→ C.N=C1OCO/C1=C\O: ΔE = 4.2 ± 0.6 kcal/mol   barrier 64.9 ± 0.6 kcal/mol  (loss of methane)
→ CC(O)/C(=C\N)OC=O: ΔE = -15.2 ± 0.7 kcal/mol   barrier 70.5 ± 0.7 kcal/mol
→ CC(O)C(=C=N)OCO: ΔE = 19.3 ± 0.7 kcal/mol   barrier 73.2 ± 0.6 kcal/mol
→ C.N=C1OCO/C1=C/O: ΔE = 1.2 ± 0.6 kcal/mol   barrier 73.9 ± 0.6 kcal/mol  (loss of methane)
→ C[C@H](O)[C@H]1OCOC1=N: ΔE = -16.4 ± 0.6 kcal/mol   barrier 76.8 ± 0.7 kcal/mol
→ C.NC1=C(C=O)OCO1: ΔE = 4.3 ± 0.6 kcal/mol   barrier 81.5 ± 0.6 kcal/mol  (loss of methane)

NC1=C=NN(N)C1
→ N#CC1(N)CN1N: ΔE = -48.0 ± 0.5 kcal/mol   barrier 14.7 ± 2.1 kcal/mol  ([1,3] shift of a group)
→ N=C1C=NN(N)C1: ΔE = -50.5 ± 0.5 kcal/mol   barrier 25.9 ± 0.5 kcal/mol  ([1,3] hydrogen shift)

COC1([SiH3])CC12CC2
→ COC(=[SiH2])C1(C)CC1: ΔE = -0.5 ± 0.6 kcal/mol   barrier 50.6 ± 2.1 kcal/mol
→ COC1=C(CC[SiH3])C1: ΔE = 7.0 ± 0.6 kcal/mol   barrier 71.5 ± 0.6 kcal/mol
→ COCCC1=C([SiH3])C1: ΔE = 1.8 ± 0.6 kcal/mol   barrier 76.3 ± 0.6 kcal/mol
→ CO.[SiH3]C1=CC12CC2: ΔE = 36.0 ± 0.6 kcal/mol   barrier 76.7 ± 0.6 kcal/mol  (loss of methanol)
→ CCC1=CC1([SiH3])OC: ΔE = 4.2 ± 0.6 kcal/mol   barrier 86.4 ± 2.1 kcal/mol
→ COC(C)([SiH3])C1=CC1: ΔE = 11.5 ± 0.6 kcal/mol   barrier 88.8 ± 2.1 kcal/mol

C=CC(NC)C(=C)OC
→ C=C(/C=C/C)OC.C=N: ΔE = 10.9 ± 0.6 kcal/mol   barrier 55.9 ± 0.6 kcal/mol
→ C=C(OC)/C(=C\C)NC: ΔE = -6.8 ± 0.6 kcal/mol   barrier 76.2 ± 0.6 kcal/mol  ([1,3] hydrogen shift)
→ C=C/C=N/C.C=COC: ΔE = 15.4 ± 0.6 kcal/mol   barrier 105.2 ± 0.7 kcal/mol